Computed reactions and barriers (gas phase, no zero-point energy; reactants and products apart; from a machine-learned potential, ±0.9 kcal/mol)

Cl[C:1](CC1CC1)=[O:2].c1cc[cH:4]c([NH2:3])c1 → Cl[C@@:1](CC1CC1)([OH:2])[C@H:4]1C=CC=CC1=[NH:3] (addition): broken N3–H5; formed C1–C4, O2–H5; activation energy 33 kcal/mol, reaction energy 18 kcal/mol

Cl[C:1](CC1CC1)=[O:2].Nc1c[cH:3]cc[cH:4]1 → NC1=C[C@@H:3]2C=C[C@H:4]1[C@:1](Cl)(CC1CC1)[O:2]2 ([4+2] cycloaddition): formed C1–C4, O2–C3; activation energy 44 kcal/mol, reaction energy 29 kcal/mol

Cl[C:1](CC1CC1)=[O:2].Nc1c[cH:4]cc[cH:3]1 → NC1=C[C@H:4]2C=C[C@@H:3]1[O:2][C@@:1]2(Cl)CC1CC1 ([4+2] cycloaddition): formed C1–C4, O2–C3; activation energy 48 kcal/mol, reaction energy 29 kcal/mol

O=[C:2](Cl)[CH2:1]C1CC1.c1ccc([NH2:3])cc1 → C1CC1[CH3:1].O=[C:2](Cl)[NH:3]c1ccccc1 (exchange): broken C1–C2, N3–H4; formed C1–H4, C2–N3; activation energy 79 kcal/mol, reaction energy -7 kcal/mol

Nc1c[cH:3]cc[cH:2]1.O=C(Cl)CC1C[CH2:1]1 → NC1=C[CH2:3]C=C[C@@H:2]1[C@@H:1]1C[C@@H]1CC(=O)Cl (addition): broken C1–H4; formed C1–C2, H4–C3; activation energy 79 kcal/mol, reaction energy 11 kcal/mol

FCC[C:1](Cl)=[O:2].c1cc[cH:4]c([NH2:3])c1 → FCC[C@@:1](Cl)([OH:2])[C@@H:4]1C=CC=CC1=[NH:3] (addition): broken N3–H5; formed C1–C4, O2–H5; activation energy 30 kcal/mol, reaction energy 17 kcal/mol

FCC[C:1](Cl)=[O:2].c1cc[cH:4]c([NH2:3])c1 → FCC[C@@H:1](Cl)[O:2][C@@H:4]1C=CC=CC1=[NH:3] (addition): broken N3–H5; formed C1–H5, O2–C4; activation energy 63 kcal/mol, reaction energy 29 kcal/mol

O=[C:2](Cl)[CH2:1]CF.c1ccc([NH2:3])cc1 → FC[CH3:1].O=[C:2](Cl)[NH:3]c1ccccc1 (exchange): broken C1–C2, N3–H4; formed C1–H4, C2–N3; activation energy 78 kcal/mol, reaction energy -9 kcal/mol

NC[C:1](=O)[Cl:2].c1ccc([NH2:3])cc1 → NC[C:1](=O)[NH:3]c1ccccc1.[ClH:2] (exchange): broken C1–Cl2, N3–H4; formed C1–N3, Cl2–H4; activation energy 4 kcal/mol, reaction energy -12 kcal/mol

NC[C:1](Cl)=[O:2].c1ccc([NH2:3])cc1 → NC[C:1](Cl)([OH:2])[NH:3]c1ccccc1 (addition): broken N3–H4; formed C1–N3, O2–H4; activation energy 36 kcal/mol, reaction energy -7 kcal/mol

NC[C:1](Cl)=[O:2].c1cc[cH:4]c([NH2:3])c1 → NC[C@@:1](Cl)([OH:2])[C@@H:4]1C=CC=CC1=[NH:3] (addition): broken N3–H5; formed C1–C4, O2–H5; activation energy 48 kcal/mol, reaction energy 17 kcal/mol

N[c:2]1cccc[cH:3]1.O=C(Cl)C[NH2:1] → N[C@H:2]1C=CC=C[C@@H:3]1[NH:1]CC(=O)Cl (addition): broken N1–H4; formed N1–C3, H4–C2; activation energy 81 kcal/mol, reaction energy 23 kcal/mol